Isomers by computed energy, kcal/mol (gas phase, no zero-point energy; best shapes found; ±0.6 kcal/mol)

CCS(=O)OC(F)(F)F  0.0
CS(=O)COC(F)(F)F  10.7
C[S+](O)[CH-]OC(F)(F)F  38.7
[CH2-][S+](O)COC(F)(F)F  39.2

---

C/C=C(\NC=O)C(=S)OC  0.0
C/C=C(\N=C\O)C(=S)OC  8.6
C=C/C(=N\CO)C(=S)OC  28.3

---

C/C=N/C(N)=O  0.0
C=CNC(N)=O  0.4
N=C1NCCO1  11.9
C=C/N=C(\N)O  15.1
C=CNC(=N)O  15.5
C/C=[NH+]\C(=N)[O-]  29.9

---

CC1CC=NC1(C)C  0.0
CC1C=CNC1(C)C  6.5
C=C1C[C@H](N)C[C@@H]1C  7.5
C=C1CNCCC1C  10.8
C=C(C)C(C)CC=N  17.8